O=C(O)CCO with 6 partners: lowest calculated barriers found (gas phase, electronic energies; reactants and products apart; machine-learned potential)

| partner | products | barrier (kJ/mol) | reaction energy (kJ/mol) |
|---|---|---|---|
| nitrone | CN1COC(O)(CCO)O1 | 72 ± 3 | -24 ± 3 |
| ozone | O=C(O)CC(O)OOO | 96 ± 8 | -213 ± 2 |
| dimethylamine | CN(C)C(=O)CCO.O | 155 ± 3 | -26 ± 3 |
| methylamine | CNC(O)(O)CCO | 159 ± 2 | +3 ± 2 |
| 1,3-butadiene | OCCC1(O)CC=CCO1 | 172 ± 2 | -28 ± 2 |
| hydrogen sulfide | OCCC(O)(O)S | 180 ± 2 | +29 ± 2 |